Calculated reactions, lowest barriers found (electronic energies, gas phase; products apart; closed-shell steps only; from a machine-learned potential)

product, reaction energy, barrier (kcal/mol)

C=C/C=C/SC(C=C)[Si](C)(C)C
C=CC1CC=C([Si](C)(C)C)SC1	-20.5 ± 0.8	57.2 ± 0.9

C=CC(S/C=C/c1ccco1)c1ccc(F)cc1
C=C/C=C1\C=CC(F)=C[C@H]1[C@@H](C=S)c1ccco1	27.1 ± 1.3	37.7 ± 1.3

C=CSC(C=C)C1CC1
S=CCC/C=C\C1CC1	-2.3 ± 0.6	29.5 ± 0.6
C=C=CC1CC1.CC=S	31.0 ± 0.6	57.8 ± 0.6
C=C/C=C/CCCC=S	-12.5 ± 0.6	61.7 ± 2.1

C=CC(SC)S/C=C/C(F)(F)F
CS/C=C/CC(C=S)C(F)(F)F	-2.7 ± 0.8	31.6 ± 0.8
C/C=C/SC.FC(F)(F)C=C=S	22.1 ± 0.8	41.0 ± 0.8
C/C=C/S/C=C/C(F)(F)F.C=S	23.7 ± 0.8	44.2 ± 0.8

C=CSC(C=C)[N+](=O)[O-]
C=C[C@H]1S[C@H]2CON1O2	-3.0 ± 0.7	30.0 ± 0.6
C=C/C=[N+](\[O-])OCC=S	13.4 ± 0.6	32.9 ± 0.7
C=C/C=[N+](/[O-])OCC=S	14.8 ± 0.6	35.3 ± 0.7
C=CSC(C=C)ON=O	0.4 ± 0.6	48.1 ± 0.7
C=CC1SC(=C)ON1O	0.8 ± 0.7	56.2 ± 0.7
C=CS/C(C=C)=[N+](\[O-])O	6.8 ± 0.6	60.4 ± 0.7

C=CSC(O)C=C
O/C=C\CCC=S	-4.8 ± 0.5	28.0 ± 0.5
O/C=C/CCC=S	-4.4 ± 0.5	28.3 ± 0.5
C=CC=O.CC=S	7.9 ± 0.5	31.8 ± 0.5
C=CC=O.C=CS	10.6 ± 0.5	46.3 ± 0.5
C=C=CO.CC=S	32.6 ± 0.5	58.1 ± 0.5
OC1=CCCCS1	-26.0 ± 0.5	62.8 ± 0.5

C=CSC(C=C)OC(F)(F)F
FC(F)(F)O/C=C/CCC=S	-4.3 ± 0.8	29.9 ± 0.8
C/C=C/OC(F)(F)F.C=C=S	18.0 ± 0.8	44.5 ± 0.8
C=C=COC(F)(F)F.CC=S	34.1 ± 0.8	61.9 ± 0.8
FC(F)(F)OC1=CCCCS1	-24.0 ± 0.8	63.9 ± 0.8

C=CC(S/C=C\COC)C(=C)C
C=C(C)/C=C\CC(C=S)COC	-3.2 ± 0.8	25.9 ± 0.9
C=C=CC(=C)C.COCCC=S	28.5 ± 0.8	56.1 ± 0.8